Easiest reactions found, calculated (electronic energies, gas phase; relative to separate molecules; products apart, ions in contact; from a machine-learned potential)

reaction, barrier, reaction energy (kcal/mol)
NC1=CC1OCCl>>C=O.[Cl-].[NH2+]=C1C=C1  29.7 ± 0.5  16.4 ± 0.5
NC1=CC1OCCl>>NC1=CC1.O=CCl  38.2 ± 0.5  10.4 ± 0.5
NC1=CC1OCCl>>NC1C=C1.O=CCl  44.4 ± 0.5  15.2 ± 0.5
CN(O)C(Cl)CO>>C/[N+]([O-])=C/CO.Cl  13.6 ± 0.5  15.1 ± 0.5
CN(O)C(Cl)CO>>CN(Cl)C(O)CO  54.4 ± 0.5  -7.4 ± 0.5
CN(O)C(Cl)CO>>C=NC(Cl)CO.O  67.1 ± 0.5  -19.6 ± 0.5
CN(O)C(Cl)CO>>C/N=C(\Cl)CO.O  67.9 ± 0.5  -25.6 ± 0.5
CN(O)C(Cl)CO>>C=C(Cl)N(C)O.O  83.0 ± 0.5  17.5 ± 0.5
CC1(F)CCP1.S=NC#CCCl>>C[C@]1(F)PC[C@H]1SN=C=CCCl  44.4 ± 2.2  -51.3 ± 2.2
COCC1=C(S)CSN1>>C=C1NSCC1=S.CO  31.3 ± 0.6  14.0 ± 0.6
COCC1=C(S)CSN1>>COCC(=N)C1(S)CS1  42.3 ± 2.1  -0.2 ± 0.6
COCC1=C(S)CSN1>>CO/C=C1\NSCC1=S.[H][H]  49.5 ± 0.7  28.6 ± 0.6
COCC1=C(S)CSN1>>C=C1NSCC1S.C=O  52.9 ± 0.7  13.8 ± 0.6